COP(=O)(OC)OC with 6 partners: lowest calculated barriers found (electronic energies, gas phase; reactants and products apart; closed-shell steps only; from a machine-learned potential, ±0.7 kcal/mol)

| partner | products | barrier (kcal/mol) | reaction energy (kcal/mol) |
|---|---|---|---|
| hydroxyborane | CO[PH](OC)(OC)OBO | 12.7 | -3.1 |
| methylborane | C.CO[P+]1(OC)O[BH2-]CO1 | 32.1 | -16.9 |
| boron trifluoride | COB(F)F.COP(=O)(F)OC | 34.9 | 9.2 |
| ammonia | COP(N)(O)(OC)OC | 40.2 | 16.2 |
| hydrazine | COP(O)(NN)(OC)OC | 42.1 | 15.5 |
| imidazole | CO[PH](OC)(OC)Oc1ncc[nH]1 | 87.7 | 35.7 |